Easiest reactions found, calculated (electronic energies, gas phase; products apart; machine-learned potential, ±3 kJ/mol)

COC1=C(Cl)[C@@H](C)[C@]1(C)O

| product | barrier (kJ/mol) | reaction energy (kJ/mol) |
|---|---|---|
| C/C=C(Cl)/C(OC)=C(\C)O | 122 | -32 |
| CO[C@]12O[C@@]1(C)[C@H](C)[C@@H]2Cl | 269 | +45 |
| CC/C(Cl)=C(/OC)C(C)=O | 320 | -55 |
| COC1=C(Cl)C(C)=C1C.O | 363 | +193 |
| C.COC1=C(Cl)C(C)C1=O | 380 | +31 |